Computed reactant, transition state and product (electronic energies, gas phase; ±0.6 kcal/mol)

C/C=C(\CN)C(O)O → C/C=C(/C=O)CN.O (loss of water)

Start (Å)
C -2.023 1.280 -0.555
C -1.367 0.047 -0.023
C -0.085 -0.297 -0.174
C 0.924 0.498 -0.961
N 1.691 1.409 -0.101
C 0.477 -1.524 0.488
O 1.470 -1.175 1.437
O -0.545 -2.266 1.092
H -2.777 1.026 -1.301
H -2.540 1.800 0.252
H -1.316 1.976 -0.998
H -1.998 -0.623 0.547
H 0.410 1.100 -1.707
H 1.562 -0.206 -1.509
H 2.303 1.976 -0.674
H 2.286 0.861 0.507
H 1.015 -2.136 -0.241
H 1.056 -0.550 2.042
H -0.123 -3.001 1.541

Saddle point (Å), 43 kcal/mol above the start
C -2.150 1.109 -0.781
C -1.436 -0.071 -0.213
C -0.123 -0.330 -0.245
C 0.934 0.534 -0.868
N 1.854 1.064 0.156
C 0.341 -1.601 0.391
O 1.245 -1.151 1.747
O -0.483 -2.326 1.107
H -2.874 0.789 -1.530
H -2.714 1.613 0.006
H -1.487 1.839 -1.238
H -2.045 -0.819 0.282
H 0.471 1.378 -1.369
H 1.464 -0.040 -1.638
H 2.287 1.914 -0.180
H 2.607 0.410 0.326
H 1.114 -2.123 -0.187
H 1.113 -0.199 1.884
H 0.305 -1.798 2.013

Product (Å), 3 kcal/mol from the start
C -1.922 1.303 -0.286
C -1.395 -0.081 -0.125
C -0.189 -0.522 -0.515
C 0.857 0.323 -1.186
N 1.628 1.058 -0.178
C 0.166 -1.933 -0.238
O 1.248 -0.635 2.417
O -0.411 -2.653 0.549
H -2.796 1.304 -0.939
H -2.254 1.686 0.681
H -1.179 1.989 -0.682
H -2.044 -0.806 0.352
H 0.388 1.048 -1.849
H 1.476 -0.328 -1.816
H 2.345 1.614 -0.626
H 2.097 0.409 0.442
H 1.034 -2.317 -0.804
H 0.724 0.115 2.125
H 0.651 -1.383 2.339

Changing bonds at start, saddle and product (Å; atoms numbered as listed): C6–O7 1.42, 1.69, 3.15; O8–H19 0.96, 1.31, 2.44; O7–H19 2.43, 1.17, 0.96